Calculated reaction energies (electronic energies, gas phase; products apart, ions in contact; closed-shell steps only)

C=CC([O-])(C=C)C=O

| product | reaction energy (kcal/mol) | kind |
|---|---|---|
| [CH-]=CC(O)(C=C)C=O | +20.6 ± 0.3 | [1,4] hydrogen shift |
| C=CO/C(C=C)=C/[O-] | -4.3 ± 0.3 | [1,2] shift of a group |
| C=[C-]C(O)(C=C)C=O | +22.0 ± 0.3 | [1,3] hydrogen shift |

---

COCC(O)CP(=O)(O)O

| product | reaction energy (kcal/mol) | kind |
|---|---|---|
| COCC1CP(O)(O)(O)O1 | +16.1 ± 0.7 |  |
| COCC(O)CP(=O)([O-])[OH2+] | +28.7 ± 0.7 | [1,3] hydrogen shift |
| COCC1(O)CP1(O)(O)O | +58.2 ± 0.7 |  |
| COCC(O)C=P(O)(O)O | +40.6 ± 0.7 | [1,3] hydrogen shift |
| COCC=O.CP(=O)(O)O | +18.4 ± 0.7 |  |

---

C=C(O)/C=C(\N)CC

| product | reaction energy (kcal/mol) | kind |
|---|---|---|
| CCC1(N)C=C(O)C1 | +15.3 ± 0.6 | ring closure (ring of 4) |
| C=C=CC(N)(O)CC | +20.1 ± 0.6 | [1,3] shift of a group |
| C=C(O)[C@H]1N[C@@H]1CC | +16.7 ± 0.6 |  |
| C=C=C=C(N)CC.O | +40.2 ± 0.6 | loss of water |

---

C=CC([O-])(C=C)C(F)(F)F

| product | reaction energy (kcal/mol) | kind |
|---|---|---|
| [CH-]=CC(O)(C=C)C(F)(F)F | +22.5 ± 0.7 | [1,4] hydrogen shift |
| C=[C-]C(O)(C=C)C(F)(F)F | +26.4 ± 0.7 | [1,3] hydrogen shift |
| C=CO[C-](C=C)C(F)(F)F | +15.2 ± 0.7 | [1,2] shift of a group |
| C=CC1(C(F)(F)F)[CH-]CO1 | +44.5 ± 0.7 | ring closure (ring of 4) |
| C#C.C/C=C(/[O-])C(F)(F)F | +16.9 ± 0.7 | loss of acetylene |
| [O-][C@@]1(C(F)(F)F)[C@H]2CC[C@H]21 | +11.0 ± 0.7 |  |

---

CCC(Br)(C=C=C=O)SCN

| product | reaction energy (kcal/mol) | kind |
|---|---|---|
| CCC1(Br)C=CC(=O)NCS1 | -47.2 ± 0.8 |  |
| C=N.CCC(S)(Br)C=C=C=O | +22.4 ± 0.8 |  |

---

NC(=O)C1=CC1O

| product | reaction energy (kcal/mol) | kind |
|---|---|---|
| NC(O)=C=CC=O | -1.9 ± 0.5 |  |
| NC(=O)/C=C/C=O | -40.3 ± 0.5 |  |
| C=C(C=O)C(N)=O | -44.2 ± 0.5 |  |
| N=C(O)C1=CC1O | +11.0 ± 0.5 | [1,3] hydrogen shift |

---

CC(Br)C1=C(Cl)CCN1

| product | reaction energy (kcal/mol) | kind |
|---|---|---|
| C[C@H](Br)C1=[NH+][CH-]C[C@@H]1Cl | +24.3 ± 0.7 | hydrogen shift |
| C=[NH+][C-](C(=C)Cl)C(C)Br | +38.0 ± 0.7 | ring opening |

---

NCC(O)CO[N+](=O)[O-]

| product | reaction energy (kcal/mol) | kind |
|---|---|---|
| O=[N+]([O-])NCC(O)CO | -15.7 ± 0.6 |  |
| NCC(O)C=O.O=NO | -18.6 ± 0.6 |  |
| C=C(O)CN.O=[N+]([O-])O | +11.2 ± 0.6 |  |
| O=NOCC(O)C[NH2+][O-] | +26.0 ± 0.6 | [1,6] shift of a group |

---

CO[C@H](N)[C@@](N)(F)Cl

| product | reaction energy (kcal/mol) | kind |
|---|---|---|
| COC(N)C(=N)F.Cl | +14.5 ± 0.6 | loss of hydrogen chloride |
| COC(N)C(=N)Cl.F | +12.8 ± 0.6 | loss of hydrogen fluoride |
| CO.N=CC(N)(F)Cl | +19.6 ± 0.6 | loss of methanol |
| CO[C@](N)(Cl)[C@H](N)F | -2.6 ± 0.6 |  |

---

C=CC([O-])(C=C)C1CCC1

| product | reaction energy (kcal/mol) | kind |
|---|---|---|
| [CH-]=CC(O)(C=C)C1CCC1 | +19.1 ± 0.4 | [1,4] hydrogen shift |
| C=[C-]C(O)(C=C)C1CCC1 | +22.6 ± 0.5 | [1,3] hydrogen shift |
| C=CC1(C2CCC2)[CH-]CO1 | +42.2 ± 0.4 | ring closure (ring of 4) |
| C=CC1(C=C)OCC1C[CH2-] | +44.1 ± 0.6 | [1,5] shift of a group |
| C=CC1(C=C)[CH-]CCCO1 | +22.9 ± 0.5 | [1,3] shift of a group |

---

Cc1ccc([CH-]C#N)cc1

| product | reaction energy (kcal/mol) | kind |
|---|---|---|
| Cc1c[c-]c(CC#N)cc1 | +35.0 ± 0.7 | [1,3] hydrogen shift |
| CC12C=C[C-](C=C1)C2C#N | +83.3 ± 0.8 | ring closure (ring of 5) |
| [CH-]=C1C=CC(C)=CC1C#N | +65.0 ± 0.7 | [1,3] shift of a group |

---

C=CCC(O)COS(=O)(=O)O

| product | reaction energy (kcal/mol) | kind |
|---|---|---|
| C=CCC(O)C[OH+]S(=O)(=O)[O-] | +16.2 ± 0.8 | [1,3] hydrogen shift |
| C=CC.O=CCOS(=O)(=O)O | +19.3 ± 0.8 | loss of propene |
| C=CCC1COS(=O)(O)(O)O1 | +44.8 ± 0.8 |  |
| C=CCC1COS(=O)(=O)O1.O | +13.3 ± 0.8 | loss of water |